Isomers, calculated energies in kcal/mol (gas phase, electronic energies; best shapes found; machine-learned potential, ±0.6 kcal/mol)

isomer,energy
CCC1CCSC(=N)C1,0.0
CCC1C=C(N)SCC1,4.5
C=CC(CC)CC(N)=S,9.1
CC[C@H]1CC[C@H]1C(N)=S,11.5
CCC(C=C=N)CCS,31.2
C=CSC(N)/C=C\CC,32.5
CCC1C=C([NH-])[SH+]CC1,65.7

isomer,energy
CC1=C(S[SiH3])CCC1,0.0
C=C(S[SiH3])/C(C)=C\C,17.5
C[C@]12CC[C@H]1[C@H]2S[SiH3],31.4
C[C@]12CC[C@H]1[C@@H]2S[SiH3],33.0